Loss of chloride, calculated (gas phase, no zero-point energy; products in contact; closed-shell steps only)

reaction energy in kcal/mol
C[Si](C)(C)C(Cl)CCC[O-]>>C[Si](C)(C)C1CCCO1.[Cl-]  -35.4 ± 0.7
C#CC(Cl)CCC[O-]>>C#CC1CCCO1.[Cl-]  -38.2 ± 0.6
[O-]CCCC(Cl)CCl>>OCCC/C=C/Cl.[Cl-]  -28.7 ± 0.6
CC(C)C(Cl)CCC[O-]>>CC(C)C1CCCO1.[Cl-]  -37.0 ± 0.6
C=CC(Cl)CCC[O-]>>C=CC1CCCO1.[Cl-]  -41.9 ± 0.6
CC(=O)NC(Cl)CCC[O-]>>CC(=O)NC1CCCO1.[Cl-]  -57.4 ± 0.7
CC(C)C(Cl)CCC[O-]>>CC(C)=CCCCO.[Cl-]  -30.9 ± 0.6
CCC(Cl)CCC[O-]>>CCC1CCCO1.[Cl-]  -41.5 ± 0.6
CC(=O)NC(Cl)CCC[O-]>>CC(=O)N/C=C/CCO.[Cl-]  -50.7 ± 0.7
C=CCC(Cl)CCC[O-]>>C=CCC1CCCO1.[Cl-]  -40.5 ± 0.6
[O-]CCCC(Cl)C1CC1>>OCCCC=C1CC1.[Cl-]  -16.7 ± 0.6
C=CC(Cl)CCC[O-]>>C=C/C=C/CCO.[Cl-]  -33.4 ± 0.6
CS(=O)C(Cl)CCC[O-]>>CS(=O)C1CCCO1.[Cl-]  -41.0 ± 0.6
CC#CC(Cl)CCC[O-]>>CC#C/C=C/CCO.[Cl-]  -44.8 ± 0.6
[O-]CCCC(Cl)Cl>>ClC1CCCO1.[Cl-]  -43.8 ± 0.5
[O-]CCCC(Cl)Oc1ccccc1>>OCC/C=C/Oc1ccccc1.[Cl-]  -26.1 ± 0.9
[O-]CCCC(Cl)c1ccncc1>>OCC/C=C\c1ccncc1.[Cl-]  -29.5 ± 0.8
N#CC(Cl)CCC[O-]>>N#C/C=C\CCO.[Cl-]  -44.8 ± 0.6
COC(Cl)CCC[O-]>>CO/C=C/CCO.[Cl-]  -34.6 ± 0.6
O=C(O)CC(Cl)CCC[O-]>>O=C(O)C/C=C\CCO.[Cl-]  -27.5 ± 0.7
[O-]CCCC(Cl)c1ccc(C(F)(F)F)cc1>>OC[C@H]1C[C@H]1c1ccc(C(F)(F)F)cc1.[Cl-]  -29.1 ± 1.1
CC(NN(C)C(C)C)OCl>>CC(=O)N[NH+](C)C(C)C.[Cl-]  -55.4 ± 0.7